Calculated reactions (gas phase, electronic energies; relative to separate molecules; machine-learned potential)

product, barrier (kcal/mol)

From C=P.O=C/C=C/C1CC1
C1=CC(C2CC2)CPO1	12.3 ± 0.6
C=PC(CC=O)C1CC1	28.4 ± 0.6
O=CC1C=CCCPC1	39.0 ± 0.7
C=PC(O)/C=C/C1CC1	39.1 ± 0.6

From C=C1PCC1=S.CNP1CCC1
CC1=C([S-])CP1.C[NH+]=P1=CCC1	40.6 ± 2.2
CNP1CC(CC2=C(S)CP2)C1	42.4 ± 0.9

From CNNC#CN
C=N.N=C=CN	32.5 ± 0.4
C/N=[NH+]\[C-]=C\N	47.8 ± 0.4
CN.N=C=C=N	56.5 ± 0.4
CN/N=C\[C]N	62.7 ± 0.5
CNN[C]C=N	70.7 ± 0.4

From C=[N+]=[N-].CP(C)/C=C/C=O
CP(C)[C@@H]1CN=N[C@H]1C=O	11.7 ± 0.7
CP(C)[C@@H]1N=NC[C@H]1C=O	12.5 ± 0.7
CP(C)/C=C/C1N=NCO1	20.5 ± 0.7
CP(C)/C=C/C1CO1.N#N	20.6 ± 0.7
C=NNC(=O)/C=C/P(C)C	43.4 ± 0.7

From N=C1CC1SN=C=S
[S-]C1=NSC2CC2=[NH+]1	25.4 ± 0.6
N#CCC=S.N=C=S	32.9 ± 0.6
N#CSCC(=N)C=S	35.2 ± 0.6
N=C1C2CC([S-])=N[S+]12	40.6 ± 0.6
C=CC(=N)SN=C=S	42.5 ± 0.6
CC(C#N)SN=C=S	77.7 ± 0.6

From CCC(C)(C)C(Cl)(CO)SC
CCC(C)(C)/C(=C\O)SC.Cl	31.4 ± 0.8
CCC(C)(C)C(C=O)SC.Cl	52.6 ± 0.8
CCC(C)(C)C(=S)CO.CCl	82.1 ± 0.8

From C#N.O=C/C=C\B(O)O
C=NC(C=C=O)B(O)O	46.9 ± 0.7

From C=C/C=C/OC.C=CC=O
CO[C@@H]1C=CCC[C@H]1C=O	16.8 ± 0.4
CO[C@@H]1C=CC[C@@H](C=O)C1	19.3 ± 0.4
CO[C@@H]1C=CC[C@H](C=O)C1	20.0 ± 0.4
C=C[C@@H]1CC=C[C@@H](OC)O1	22.5 ± 0.4
CO/C=C/C1CCC=CO1	25.1 ± 0.4
C=C[C@@H]1OCC=C[C@@H]1OC	29.8 ± 0.4
C=CC(=O)C/C=C\COC	42.2 ± 0.4
CO/C=C/C(C)CC=C=O	45.9 ± 0.5

From C[Si](C)(C)/C=C/C=O.S
C[Si](C)(C)/C=C/C(O)S	32.8 ± 0.6
C[Si](C)(C)CC(S)C=O	43.4 ± 0.6
C[Si](C)(C)C(S)CC=O	46.8 ± 0.6

From CSCN.[SiH4]
CSCN[SiH3].[H][H]	44.7 ± 0.3
CN.CS[SiH3]	60.8 ± 0.4

From C=COC.CC(=O)O/C=C\C=O
CO[C@@H]1C[C@@H](OC(C)=O)C=CO1	22.3 ± 0.5

From C=P(C)(C)C.CC(=O)CCN
C=C(CCN)OP(C)(C)(C)C	12.8 ± 0.8
CC(=O)CCCP(C)(C)(C)N	83.5 ± 1.1